Loss of carbon monoxide, calculated (electronic energies, gas phase; products apart; closed-shell steps only)

reaction energy, barrier in kcal/mol
O=CC(=O)CNC1=CC1>>O[C]CNC1=CC1.[C-]#[O+]  49 ± 1  64 ± 1
O=NC(=O)Cl>>O=NCl.[C-]#[O+]  -2 ± 1  24 ± 1
C=C(C)C1(N)CCCC1=O>>C=C(C)C(=N)CCC.[C-]#[O+]  14 ± 1  94 ± 1
O=C=C1CC=NC(=O)O1>>O=C1CC=NC1=O.[C-]#[O+]  -16 ± 1  40 ± 1
Cn1[c-][n+](C)cc1C(N)=O>>Cn1[c-][n+](C)cc1N.[C-]#[O+]  24 ± 1  108 ± 2
CCC1(C)CPC(=C=O)O1>>CCC1(C)CP=CO1.[C-]#[O+]  -13 ± 1  49 ± 1